Isomers by computed energy, kcal/mol (gas phase, electronic energies; best shapes found; ±0.5 kcal/mol)

isomer,energy
C[C@@H]1CC=N[C@@H]1Cl,0.0
N=CCC/C=C/Cl,17.7
C=CC(Cl)/N=C/C,17.8
C=CNC(Cl)C=C,22.2

---

isomer,energy
C=CC(N/C=C/C(N)=O)OC(C)=O,0.0
C=CC(/N=C/CC(N)=O)OC(C)=O,4.3
C=CC(N/C=C/C(N)=O)OC(=C)O,28.1